Isomers, calculated energies in kcal/mol (gas phase, no zero-point energy; best shapes found; from a machine-learned potential)

C=NC(C)(C)[SiH2]Cl < CC(C)=[N+](C)[SiH-]Cl < C=N[SiH2]C(C)(C)Cl < C=[NH+]C(C)(C)[SiH-]Cl < CC1(C)[SiH2]N1CCl
0.0, 7.9 ± 0.5, 15.9 ± 0.5, 32.2 ± 0.5, 37.3 ± 0.5

---

CC1(O)CS1 < CC(=S)CO < C=C(C)SO < CC1(C)OS1
0.0, 0.2 ± 0.3, 12.1 ± 0.3, 18.2 ± 0.3

---

C=Cc1cccc([N+](=O)[O-])c1 < C=Cc1cccc(ON=O)c1 < C=CC1=CC=CC2=[N+]([O-])OC12 < C=CC1=CC2=[N+]([O-])OC2C=C1
0.0, 1.9 ± 0.8, 52.2 ± 0.8, 54.7 ± 0.8

---

C=C/C(=N\P)NC < C=C/C(=N\C)NP < C=N/C(=C\C)NP
0.0, 1.0 ± 0.5, 6.5 ± 0.5

---

O=C1BOC1 < BOC=C=O < [OH+]=C1[BH-]2OC21 < BC(=O)C=O < O[C@@H]1B2O[C@@H]21
0.0, 12.5 ± 0.4, 21.9 ± 0.4, 31.9 ± 0.4, 65.5 ± 0.4

---

COC1(S)SC1(C)C < CC1(C)COC1(S)S < C=C(C)C(S)(S)OC
0.0, 3.4 ± 0.6, 8.4 ± 0.6

---

N/C=C\c1ccccc1 < N=C/C=C1/C=CC=CC1 < N=C[C@@H]1[C@H]2C=CC=C[C@@H]12
0.0, 28.2 ± 0.6, 35.2 ± 0.6

---

SCC1CCCO1 < OCCCC1CS1 < OCC/C=C/CS < SCCC1CCO1
0.0, 8.0 ± 0.5, 10.6 ± 0.5, 19.7 ± 0.5

---

C[SiH2]C(C)C(N)=O < C/C=C(/N)O[SiH2]C < C[SiH2]C(C)C(=N)O < C[SiH2]/C(C)=C(/N)O
0.0, 1.3 ± 0.5, 11.6 ± 0.5, 21.1 ± 0.5

---

CC/C(O)=C/C(=N)C=O < CCC(=O)C(=N)/C=C\O < CCC(=O)/C=N/C=C\O < CCC(=O)/C=[NH+]/C=C\[O-] < CCC(=O)[C@@H]1N[C@H]1C=O < CCC(=O)[C@H]1[C@H]2[C@H](O)N21
0.0, 6.0 ± 0.6, 9.4 ± 0.6, 14.4 ± 0.6, 16.4 ± 0.6, 44.9 ± 0.6